Computed reactions, easiest found (gas phase, electronic energies; products apart; ±0.03 eV)

Start: C/C(=N/O)O[SiH2]C(C)C

| product | barrier (eV) | reaction energy (eV) |
|---|---|---|
| CC1=NO[SiH](C(C)C)O1.[H][H] | 1.54 | -0.49 |
| CC1=NO[SiH2]O1.CCC | 1.93 | -0.61 |
| CC(=O)NO[SiH2]C(C)C | 2.33 | -0.07 |
| C/C=N/[OH+][SiH]([O-])C(C)C | 3.15 | 0.60 |
| C=C=NO.CC(C)[SiH2]O | 3.72 | 1.75 |